Lowest calculated barriers found (gas phase, electronic energies; reactants and products apart; closed-shell steps only; machine-learned potential)

reaction, barrier, reaction energy (kcal/mol)
C/C=C(/C)C#CO>>C=CC(C)=C=CO  43.3 ± 0.3  -6.2 ± 0.3
C/C=C(/C)C#CO>>C/C=C(/C)C=C=O  58.8 ± 0.3  -30.5 ± 0.3
C=C(F)C(O)C(=C)C(C)C>>C=C(F)C(=O)C(C)C(C)C  65.8 ± 0.8  -14.3 ± 0.7
C=C(F)C(O)C(=C)C(C)C>>C=C(C(C)C)[C@H]1O[C@@]1(C)F  69.0 ± 0.7  0.6 ± 0.7
C=C(F)C(O)C(=C)C(C)C>>C#CC(O)C(=C)C(C)C.F  73.1 ± 0.7  28.4 ± 0.7
C=C(F)C(O)C(=C)C(C)C>>C=C=C(O)C(=C)C(C)C.F  80.7 ± 0.7  20.6 ± 0.7
C=C(F)C(O)C(=C)C(C)C>>CC(C)C1=C[C@](C)(F)[C@@H]1O  102.1 ± 0.7  -3.0 ± 0.7
CP1CC1C=O.O=C=C=CO>>CP1C(=O)/C(=C\O)CC1C=O  49.1 ± 0.8  -56.4 ± 0.8
CP1CC1C=O.O=C=C=CO>>CP1C/C1=C\O/C(C=O)=C/O  72.4 ± 0.8  -5.2 ± 0.8